Calculated reactions (gas phase, electronic energies; closed-shell steps only; machine-learned potential, ±0.6 kcal/mol)

product, barrier (kcal/mol)

Start: N#Cc1ccc(C2CCCCC2)cc1
N#CC1C=CC(=C2CCCCC2)C=C1	99.5

* * *

Start: O[C@H]1CC[C@@H](C(F)(F)F)CC1
FC(F)(F)C1CC=CCC1.O	72.8
F.OC1CCC(=C(F)F)CC1	75.8
CCC(CCC=O)C(F)(F)F	90.1

* * *

Start: CS[C@H]1CC[C@H](c2ccco2)CC1
C1=CCC(c2ccco2)CC1.CS	79.4

* * *

Start: ClCC1CCCCC1
C=C1CCCCC1.Cl	58.7
CC1(Cl)CCCCC1	63.7
C1CC[C@H]2C[C@H]2C1.Cl	74.8
C1C[C@H]2C[C@@H](C1)C2.Cl	87.1
CCCCC/C=C/Cl	122.0
CCCCC/C=C\Cl	127.5

* * *

Start: CC[C@H]1CC[C@H](N)CC1
CC[C@@H]1C[CH-][C@@H]([NH3+])CC1	80.8

* * *

Start: CS(=O)(=O)[C@H]1CC[C@H](S)CC1
CCC(CCC=S)S(C)(=O)=O	87.6